Loss of formaldehyde, calculated reaction energy and barrier (electronic energies, gas phase; products apart; closed-shell steps only; from a machine-learned potential)

(reaction energy, barrier; eV)
C=C(F)C(=C)C(=O)OC>>C=C(F)C(C)=C=O.C=O  1.42 ± 0.03  3.00 ± 0.03
C=CC(Cl)(OC)C(N)(S)S>>C/C=C(\Cl)C(N)(S)S.C=O  0.45 ± 0.03  2.24 ± 0.03
N/C(O)=C/C(N)=N\CO>>C=O.N=C(N)/C=C(/N)O  0.64 ± 0.03  1.86 ± 0.03
C=CC(C#CC)CO>>C=O.CC#C/C=C\C  0.66 ± 0.01  1.94 ± 0.01
CO/C(C)=C\C(C)(C)CO>>C=O.CO/C(C)=C\C(C)C  0.88 ± 0.02  3.97 ± 0.02
C#CC(C)(C)C=O>>C#CC(=C)C.C=O  1.24 ± 0.01  3.35 ± 0.02
C=CCC(C)(CCO)OC>>C=CCC(C)(C)OC.C=O  0.75 ± 0.02  3.98 ± 0.02
CON(C)C(C=O)=C(C)C>>C/N=C(/C=O)C(C)C.C=O  -0.98 ± 0.03  1.62 ± 0.03
C/C=C(\O)SCOO>>C/C=C(\O)SO.C=O  -1.31 ± 0.02  1.99 ± 0.09
COC1(C)C=CNO1>>C=O.CC1=CCNO1  0.73 ± 0.03  2.23 ± 0.03
COC(C)(/C=N\C#N)N=C=O>>C/C(=C\NC#N)N=C=O.C=O  0.53 ± 0.04  2.43 ± 0.04
CC1CCOCOC1>>C=O.CC1CCOC1  0.82 ± 0.01  3.31 ± 0.02
COCC(Cl)=C=CCO>>C=C=C(Cl)COC.C=O  0.87 ± 0.03  3.29 ± 0.03
C/C(Cl)=N/OCCCO>>C=O.CCO/N=C(/C)Cl  0.85 ± 0.03  4.17 ± 0.03